Computed reactions, easiest found (gas phase, electronic energies; products apart, ions in contact; closed-shell steps only)

reaction, barrier, reaction energy (kcal/mol)
CCON=C=NNC >> C/[NH+]=N/C#N.CC[O-]  22.5 ± 2.1  14.5 ± 2.1
CCON=C=NNC >> C=N.CCONC#N  36.5 ± 0.6  -10.4 ± 0.6
CCON=C=NNC >> C=C.CN/N=C/N=O  60.5 ± 0.6  16.3 ± 0.6
CC[C@H]1OC[C@@]1(C)N >> C/C=C/C(C)(N)CO  64.7 ± 0.6  -9.2 ± 0.6
CC[C@H]1OC[C@@]1(C)N >> C=O.CC/C=C(/C)N  66.2 ± 0.6  8.8 ± 0.6
CC[C@H]1OC[C@@]1(C)N >> C/C=C\C(C)(N)CO  66.3 ± 0.6  -5.3 ± 0.6
CC[C@H]1OC[C@@]1(C)N >> CC[C@H]1O[CH-][C@@]1(C)[NH3+]  77.2 ± 0.6  75.0 ± 0.6
CC[C@H]1OC[C@@]1(C)N >> CCC(OC)C(C)=N  89.8 ± 0.6  -5.8 ± 0.6
C=NC(C)(C)CON >> CC1(C)CONCN1  49.1 ± 0.6  -15.9 ± 0.6
C=NC(C)(C)CON >> C=NC(C)(C)C=O.N  73.8 ± 0.6  -32.8 ± 0.6
N#C[C@H]1SCC[C@H]1O >> N=C=CSCCC=O  46.4 ± 0.6  32.6 ± 0.6
N#C[C@H]1SCC[C@H]1O >> N#CC1C=CCS1.O  72.6 ± 0.6  14.3 ± 0.6
N#C[C@H]1SCC[C@H]1O >> N=C=CC(O)CC=S  76.7 ± 0.6  42.2 ± 0.6
N#C[C@H]1SCC[C@H]1O >> N=C=CSC/C=C/O  77.7 ± 0.6  42.7 ± 0.6
N#C[C@H]1SCC[C@H]1O >> N#CCSCCC=O  90.2 ± 0.6  10.8 ± 0.6
N#C[C@H]1SCC[C@H]1O >> CCSC(C#N)C=O  93.6 ± 0.6  13.2 ± 0.6
N#C[C@H]1SCC[C@H]1O >> N#CC1SCCC1=O.[H][H]  96.0 ± 0.6  25.5 ± 0.6
C/C(S)=N/OC1CC1 >> C=C(S)NOC1CC1  69.4 ± 0.6  19.1 ± 0.6
CC1(O)C(=O)CCN1N >> CC(=O)C(=O)CCNN  41.0 ± 0.6  8.5 ± 0.7
CC1(O)C(=O)CCN1N >> C/C(O)=C(/O)CCN=N  44.7 ± 0.6  19.4 ± 0.7
CC1(O)C(=O)CCN1N >> C/C(O)=C(\O)CCN=N  51.6 ± 0.7  23.5 ± 0.7
CC1(O)C(=O)CCN1N >> CC(=O)N(N)CCC=O  62.0 ± 0.6  -4.8 ± 0.6
CC1(O)C(=O)CCN1N >> CC1(O)N=CCC1=O.N  70.5 ± 0.6  -7.5 ± 0.6